Calculated reactions (electronic energies, gas phase; relative to separate molecules; machine-learned potential, ±0.6 kcal/mol)

CO[C:1](CCC#N)=[O:2].[FH:3] → CO[C:1](CCC#N)([OH:2])[F:3] (addition): broken F3-H4; formed C1-F3, O2-H4; barrier 32.6 kcal/mol

C[O:2][C:1](=O)CCC#N.[FH:3] → C[OH:2].N#CCC[C:1](=O)[F:3] (exchange): broken C1-O2, F3-H4; formed C1-F3, O2-H4; barrier 40.4 kcal/mol

COC(=O)CC[C:1]#[N:2].[FH:3] → COC(=O)CC[C:1](=[NH:2])[F:3] (addition): broken F3-H4; formed C1-F3, N2-H4; barrier 45.5 kcal/mol

N#CCCC(=O)[O:1][CH3:2].[FH:3] → N#CCCC(=O)[OH:1].[CH3:2][F:3] (exchange): broken O1-C2, F3-H4; formed O1-H4, C2-F3; barrier 70.0 kcal/mol

CO[C:2](=O)[CH2:1]CC#N.[FH:3] → CO[C:2](=O)[F:3].N#CC[CH3:1] (exchange): broken C1-C2, F3-H4; formed C1-H4, C2-F3; barrier 81.5 kcal/mol

CO[C:2]([CH2:1]CC#N)=[O:3].[FH:4] → CO[C:2][OH:3].N#CC[CH2:1][F:4] (exchange): broken C1-C2, F4-H5; formed C1-F4, O3-H5; barrier 106.8 kcal/mol